[1,5] shift of a group: 6 computed examples (gas phase, no zero-point energy; closed-shell steps only)

(barrier, reaction energy; kJ/mol)
BC(=C)COC(=C)C=C=CO | BC(=C)CO/C(=C/C#C)CO | 353 ± 3 | 6 ± 3
NC(=C=C1CC1N)C=O | NC1=COCC(N)C#C1 | 216 ± 9 | 55 ± 3
O=C=C=C1C=NOC1 | O=C=C1C/C1=C\N=O | 229 ± 2 | 153 ± 2
C=CC(O)=C=NC | CC/C=C(/O)C#N | 177 ± 9 | -148 ± 2
CC1=CC(N)=CC1O | CC1(O)C=CC(N)=C1 | 169 ± 2 | 3 ± 2
CC1=C(C)C(N)N=C1 | CC1=CN=CC1(C)N | 198 ± 2 | 29 ± 2